Loss of hydrogen cyanide: 7 computed examples (gas phase, no zero-point energy; reactants and products apart; closed-shell steps only; from a machine-learned potential)

(barrier, reaction energy; kJ/mol)
C/C(N)=N\OC=N | C#N.C/C(N)=[NH+]\[O-] | 144 ± 2 | 116 ± 2
C=NC(Cl)(/N=C/C)C(=O)CC | C#N.CC/N=C(\Cl)C(=O)CC | 188 ± 3 | 1 ± 3
C=NC(C)(C)C(=N)F | C#N.CC(C)=C(N)F | 195 ± 2 | 45 ± 2
C=N[Si](C)(N)S | C#N.C[SiH](N)S | 282 ± 2 | 109 ± 2
C#[N+][O-].ClCC1CN1 | C#N.C=N.O=CCCl | 296 ± 9 | -182 ± 2
C#CO/C=N\C | C#N.CC=C=O | 308 ± 2 | -134 ± 2
C=NC(C)CC | C#N.CCCC | 327 ± 9 | 15 ± 2